Isomers by computed energy, kcal/mol (gas phase, electronic energies; best shapes found; machine-learned potential, ±0.6 kcal/mol)

| isomer | energy |
|---|---|
| C=C(C#N)C(=N)NC | 0.0 |
| C=C(C#N)/C(N)=N\C | 3.7 |
| C=[NH+][C-](N)C(=C)C#N | 30.2 |

| isomer | energy |
|---|---|
| C[C@@H]1N[C@@H]2C[C@H]1CN2 | 0.0 |
| C/C=N/C1CCCN1 | 4.6 |
| C=CNC1CCCN1 | 9.6 |
| C=C/N=C/CCCN | 18.3 |
| C=C[N-]C1CCC[NH2+]1 | 47.2 |

| isomer | energy |
|---|---|
| C=C1SCCC1(C)C=O | 0.0 |
| C[C@@H]1CC(=S)[C@@]1(C)C=O | 17.2 |
| C=CC(C)(C=O)C(C)=S | 20.4 |
| C=CC(C)(C=O)C(=C)S | 24.1 |
| C=C[C@@]1(C)C(=S)C[C@H]1O | 30.2 |

| isomer | energy |
|---|---|
| C=CN(CCl)CC(=N)CC | 0.0 |
| C=NCC(Cl)NC(=C)CC | 1.2 |
| CC/C(C)=N\C1CN1CCl | 16.3 |
| C=C(CC)NC1CN1CCl | 16.5 |
| C=C([CH-]C)[NH2+]C1CN1CCl | 78.6 |